Retro-[4+2] cycloaddition, calculated (gas phase, electronic energies; products apart; closed-shell steps only; from a machine-learned potential, ±3 kJ/mol)

barrier, reaction energy in kJ/mol
- O=C1OC2(CO2)OC=C1F → O=C1CO1.O=C=C(F)C=O: 163, 149
- CBC1=C=C(CC)CNC1C → C=C(C#CBC)CC.CC=N: 113, 15
- O[C@@H]1NOC(F)=N[C@H]1Br → N=CO.O=C(F)/N=C/Br: 127, -106
- CNC1=C(C)COCO1 → C=C(C)C(=O)NC.C=O: 113, 3
- CN1C=C(O)N=C=C1CO → C#CO.C/N=C(/C#N)CO: 272, 110
- C[C@@H]1C[C@](N)(Cl)C=NN1 → C=CC.N=N/C=C(/N)Cl: 300, 195
- CCC1=NN=C=CC1 → C=CC#N.CCC#N: 16, -224
- CC1=C(N)OCOC1 → C=C(C)C(N)=O.C=O: 120, 14
- CCC1=C(C)N(C)CCO1 → C=C.CCC(=O)/C(C)=N/C: 231, 62
- CN1NCCC=C1F → C=C/C(F)=N/C.C=N: 162, 23